Calculated barriers (gas phase, electronic energies; relative to separate molecules; ±3 kJ/mol)

C[C@@H](F)[C@@]1(N)CC=N1
* C=C/N=C(/N)C(C)F, Ea = 104 kJ/mol  (ring opening)
* C#N.C=C(N)C(C)F, Ea = 216 kJ/mol  (retro-[2+2] cycloaddition)
* C=CC1(N)CC=N1.F, Ea = 256 kJ/mol  (loss of hydrogen fluoride)
* C=CF.NC1=NCC1, Ea = 271 kJ/mol
* CC(F)C(=N)CC=N, Ea = 280 kJ/mol
* [C-]#[N+][C@@](C)(N)[C@@H](C)F, Ea = 318 kJ/mol
CC(C)C#CC#CS
* CC(C)C#CC=C=S, Ea = 175 kJ/mol
* CC1CC1=C=C=CS, Ea = 363 kJ/mol
CCN[C@@](C)(S)[C@H](N)O
* CC[NH2+][C@@](C)([S-])[C@H](N)O, Ea = 119 kJ/mol  ([1,3] hydrogen shift)
* C=C(NCC)C(N)O.S, Ea = 159 kJ/mol  (loss of hydrogen sulfide)
* CCNC(C)(S)C=O.N, Ea = 162 kJ/mol  (loss of ammonia)
* CCNC(C)(S)C=N.O, Ea = 241 kJ/mol  (loss of water)
* C=C.C[C@](N)(S)[C@H](N)O, Ea = 316 kJ/mol  (loss of ethylene)
C=C1C=CN=N1.CC(C)=C(C)O
* CC(=O)C(C)(C)C1(C)C=CN=N1, Ea = 85 kJ/mol  (addition)